Calculated start, saddle point and product (gas phase, no zero-point energy; ±0.5 kcal/mol)

C1[BH-]2C3=[O+]C123 → B1CC12[C]O2 (ring opening)

Reactant (Å):
B -0.38 0.85 0.25
C 0.86 -0.17 -0.28
C -0.53 -0.33 -0.76
C -1.08 -0.39 0.91
O -1.26 -1.37 0.15
H -0.55 1.99 0.47
H 1.31 -0.86 0.41
H 1.52 0.28 -1.01

Transition state (Å), 3.3 kcal/mol above it:
B -0.25 0.99 0.09
C 0.92 -0.08 -0.29
C -0.53 -0.31 -0.48
C -1.22 -0.69 0.95
O -1.42 -1.42 -0.06
H -0.56 1.99 0.61
H 1.48 -0.54 0.52
H 1.47 0.04 -1.20

Product (Å), at -6.7 kcal/mol:
B -0.17 1.14 -0.03
C 0.90 0.00 -0.09
C -0.54 -0.26 0.26
C -1.20 -1.37 0.99
O -1.52 -1.29 -0.25
H -0.46 2.23 -0.35
H 1.61 -0.25 0.69
H 1.28 -0.19 -1.09

Changing bonds at start, saddle and product (Å; atoms numbered as listed): B1-C4 1.57, 2.12, 2.90


CC1=C(C=S)CC=C1 → CC1=CCC=C1C=S ([1,5] hydrogen shift)

Reactant (Å):
C -2.07 0.20 -0.34
C -0.58 0.08 -0.39
C 0.29 -0.18 0.64
C -0.06 -0.40 2.01
S 1.00 -0.69 3.21
C 1.69 -0.19 0.10
C 1.50 0.08 -1.36
C 0.18 0.25 -1.62
H -2.52 -0.40 -1.12
H -2.37 1.24 -0.52
H -2.48 -0.11 0.62
H -1.12 -0.36 2.24
H 2.19 -1.15 0.29
H 2.31 0.57 0.58
H 2.30 0.14 -2.07
H -0.26 0.46 -2.58

Transition state (Å), 30.7 kcal/mol above it:
C -2.06 0.04 -0.30
C -0.57 0.05 -0.41
C 0.34 0.06 0.68
C -0.01 0.05 2.07
S 1.01 -0.03 3.34
C 1.65 0.04 0.17
C 1.53 -0.00 -1.29
C 0.15 0.00 -1.60
H -2.51 -0.26 -1.25
H -2.44 1.03 -0.05
H -2.41 -0.65 0.47
H -1.08 0.12 2.27
H 1.77 -1.06 -0.58
H 2.57 0.14 0.72
H 2.36 0.10 -1.97
H -0.27 -0.06 -2.59

Product (Å), at +5.2 kcal/mol:
C -2.06 0.07 -0.27
C -0.58 -0.05 -0.41
C 0.37 0.07 0.72
C -0.02 0.33 2.09
S 0.97 0.46 3.38
C 1.63 -0.09 0.25
C 1.59 -0.34 -1.22
C 0.12 -0.29 -1.53
H -2.55 -0.05 -1.23
H -2.34 1.05 0.13
H -2.46 -0.68 0.42
H -1.09 0.46 2.26
H 2.04 -1.31 -1.47
H 2.53 -0.05 0.85
H 2.15 0.41 -1.77
H -0.29 -0.44 -2.51

Changing bonds at start, saddle and product (Å; atoms numbered as listed): C6-H13 1.09, 1.33, 2.15; C7-H13 2.17, 1.29, 1.09


NC(Cl)(Br)SCO → Br.N=C(Cl)SCO (loss of hydrogen bromide)

Reactant (Å):
N 0.26 -1.34 1.83
C -0.20 -0.53 0.77
Cl -1.10 -1.57 -0.37
Br -1.53 0.86 1.39
S 1.25 0.24 0.03
C 0.51 1.25 -1.28
O 0.26 0.57 -2.47
H 0.73 -0.79 2.53
H -0.50 -1.87 2.25
H 1.27 2.00 -1.49
H -0.37 1.73 -0.87
H -0.42 -0.09 -2.30

Transition state (Å), 21.3 kcal/mol above it:
N 0.11 -1.10 1.89
C 0.03 -0.59 0.69
Cl -1.28 -1.09 -0.26
Br -1.88 1.08 2.36
S 1.27 0.40 0.07
C 0.55 0.99 -1.51
O 0.68 0.12 -2.57
H 0.78 -0.66 2.52
H -0.79 -1.29 2.33
H 1.15 1.87 -1.72
H -0.47 1.29 -1.28
H 0.01 -0.57 -2.49

Product (Å), at +3.0 kcal/mol:
N -0.01 -0.26 1.92
C 0.04 -0.00 0.69
Cl -1.40 -0.26 -0.24
Br -2.81 -1.13 3.55
S 1.47 0.58 -0.14
C 0.94 0.80 -1.87
O 0.84 -0.37 -2.62
H 0.88 -0.08 2.39
H -1.60 -0.78 2.86
H 1.74 1.40 -2.30
H 0.02 1.38 -1.87
H 0.05 -0.83 -2.34

Changing bonds at start, saddle and product (Å; atoms numbered as listed): N1-H9 1.01, 1.02, 1.92; C2-Br4 2.02, 3.04, 4.20; Br4-H9 3.04, 2.61, 1.44